[1,5] hydrogen shift: 15 computed examples (electronic energies, gas phase; closed-shell steps only; ±0.6 kcal/mol)

barrier, reaction energy in kcal/mol
C=C/C(=N/C)C1=C[SiH2]1>>C=C/C(N=C)=C1/C[SiH2]1  36  3
C=C(/C=C(\C)P)NC>>C=C(P)/C=C(\C)NC  37  0
C#C/C(CBr)=C(N)/C=C(/C)Cl>>C=C=C(CBr)C(=N)/C=C(/C)Cl  43  0
C=C=C/N=C\C(C)C(C)=N>>C=C/C=N\C=C(/C)C(C)=N  28  -21
N=C=C(/C=C\O)CNO>>N=C/C(=C\C=O)CNO  33  -9
O/C=C1\C=NCCN1>>OCC1=CN=CCN1  63  -2
C/C=N\C(=O)CSN>>C=C/N=C(\O)CSN  35  7
C=C=C=C(O)SC(C)O>>CC#CC(=O)SC(C)O  38  -25
CC1=C(N)C(C(C)C)C(F)=C1>>CC1=CC(F)C(C(C)C)=C1N  38  -1
C=C(/C=C(/C)N)CSCCl>>CC(=N)/C=C(\C)CSCCl  33  1
C=C=C1C(C)=CNC1F>>C=CC1=C(C)C=NC1F  80  -14
O=C(F)C1=CCC1Cl>>O/C(F)=C1/C=CC1Cl  88  24
Cc1ccoc1O>>CC1=CCOC1=O  93  -16
C/C(O)=N/C=C\O>>CC(=O)/N=C\CO  36  0
OC(CCF)c1ccc(Cl)cc1>>OC(CCF)=C1C=CC(Cl)C=C1  94  23